Loss of water, calculated reaction energy (gas phase, electronic energies; products apart; closed-shell steps only; ±0.6 kcal/mol)

(reaction energy; kcal/mol)
CCOC(O)CCN → CCO/C=C/CN.O: +20.6
CN(CN)C(O)CBr → CN(/C=C\Br)CN.O: +18.5
CN(S)C(CCl)NCO → C=NC(CCl)N(C)S.O: +11.7
CC1(C)CC(O)CCS1 → CC1(C)C=CCCS1.O: +14.0
CC/C(C)=C(/CO)CF → C=C(CC)C(=C)CF.O: +8.8